Isomers by computed energy, kcal/mol (gas phase, electronic energies; best shapes found; machine-learned potential)

| isomer | energy |
|---|---|
| CCC(C)C(C)=O | 0.0 |
| CCCCC(C)=O | 0.6 ± 0.3 |
| C/C=C/C(C)(C)O | 12.4 ± 0.3 |
| CC[C@@H]1C[C@]1(C)O | 21.9 ± 0.3 |

| isomer | energy |
|---|---|
| N=C1CC(C(O)ON)C1 | 0.0 |
| NO[C@@H]1O[C@]2(N)C[C@H]1C2 | 1.1 ± 0.6 |
| NO[C@H](O)[C@@H]1C=C(N)C1 | 4.6 ± 0.6 |
| C=CC(ON)OC(=C)N | 9.0 ± 0.6 |

| isomer | energy |
|---|---|
| CC1CCC(=O)CO1 | 0.0 |
| CC1=CCC(O)CO1 | 6.0 ± 0.3 |
| C[C@@H]1OC=CO[C@H]1C | 14.4 ± 0.3 |
| CC1=CCOCCO1 | 23.0 ± 0.3 |
| C=CC(C)OCC=O | 26.9 ± 0.3 |
| C=CC(C)O/C=C/O | 37.7 ± 0.3 |

| isomer | energy |
|---|---|
| N#CP1BCCC1=O | 0.0 |
| O=C1CCBN=C=P1 | 3.4 ± 0.6 |
| N#CP1BCC=C1O | 9.6 ± 0.6 |
| N=C=PBCC=C=O | 32.6 ± 0.6 |
| B=CCC(=O)PC#N | 51.0 ± 0.6 |

| isomer | energy |
|---|---|
| CO[C@@H]1CC[C@@](O)(S)[C@H]1SC | 0.0 |
| CC[C@@H](OC)[C@H](SC)C(=O)S | 0.6 ± 0.8 |
| CC[C@@H](OC)[C@H](SC)C(O)=S | 3.4 ± 0.8 |

| isomer | energy |
|---|---|
| CC1(C)OCCC1C(=O)O | 0.0 |
| C[C@@H]1OCC[C@@]1(C)C(=O)O | 2.3 ± 0.4 |
| CCC(C)(CC=O)C(=O)O | 3.3 ± 0.4 |
| C=C[C@@](C)(C(=O)O)[C@H](C)O | 12.5 ± 0.4 |
| C=COCCC(C)C(=O)O | 19.2 ± 0.4 |